Calculated reactions (gas phase, electronic energies; relative to separate molecules; ±3 kJ/mol)

CC[OH:3].N#C/[CH:2]=[CH:1]/CF>>CC[O:3][CH:1](CF)[CH2:2]C#N
broken O3–H4; formed C1–O3, C2–H4
Ea = 192 kJ/mol; ΔE -72 kJ/mol

C[CH2:3][OH:4].N#C/[CH:2]=[CH:1]/CF>>C[CH2:3][C@H:2](C#N)[C@@H:1](CF)[OH:4]
broken C3–O4; formed C1–O4, C2–C3
Ea = 284 kJ/mol; ΔE -115 kJ/mol

C[CH2:3]O.N#C/[CH:2]=[CH:1]/CF>>C[C@@H:3](O)[C@H:1](CF)[CH2:2]C#N
broken C3–H4; formed C1–C3, C2–H4
Ea = 324 kJ/mol; ΔE -108 kJ/mol